Loss of ammonia, calculated (electronic energies, gas phase; products apart; closed-shell steps only; machine-learned potential, ±3 kJ/mol)

reaction energy, barrier in kJ/mol
C/C(=C\C(C)N)P(C)SN → C=C(/C=C\C)P(C)SN.N: 66, 244
C/C(=C/CN)C(C)P → C=C/C(C)=C(/C)P.N: 43, 264
C[C@]1(N)CC(=S)O[C@H]1Br → CC1=CC(=S)OC1Br.N: 43, 237
NC/C=C(\N)[SiH3] → C=CC(=N)[SiH3].N: 63, 157
CC(CCN)(C(=O)Cl)C(=O)Cl → C=CC(C)(C(=O)Cl)C(=O)Cl.N: 77, 284
CN(N)C1(CN)CO1 → C=NC1(CN)CO1.N: -44, 300
CC[C@H](C)[C@H](N)CC=S → CC/C(C)=C/CC=S.N: 54, 312
CN(CN)CCN → C=CN(C)CN.N: 32, 281
COC(=O)C(C)(C)C(C)N → C=CC(C)(C)C(=O)OC.N: 71, 298
CC(N)C/C(N)=C(/O)Br → C/C=C/C(N)=C(/O)Br.N: 54, 283
NC(F)C(N)(O)O → N.NC(F)C(=O)O: 18, 157
CCN(C#N)C(O)N(C)N → C=NC(O)N(C#N)CC.N: -27, 309